Calculated reactions, lowest barriers found (electronic energies, gas phase; reactants and products apart; from a machine-learned potential)

Reactant: C/C(C#N)=C/O.C/C=N/OCBr
Product: C=C(C#N)C(O)N(CC)OCBr
Barrier: 44 ± 1 kcal/mol
Reaction energy: 1 ± 1 kcal/mol

Reactant: COC1(F)C=NO1
Product: CO/C(F)=C/N=O
Barrier: 33 ± 1 kcal/mol
Reaction energy: 4 ± 1 kcal/mol

Reactant: COC1(F)C=NO1
Product: CO/C(F)=C\N=O
Barrier: 35 ± 1 kcal/mol
Reaction energy: 7 ± 1 kcal/mol

Reactant: COC1(F)C=NO1
Product: C#N.COC(=O)F
Barrier: 38 ± 2 kcal/mol
Reaction energy: -58 ± 1 kcal/mol

Reactant: COC1(F)C=NO1
Product: C=O.FC1=CNO1
Barrier: 66 ± 1 kcal/mol
Reaction energy: 36 ± 1 kcal/mol

Reactant: COC1(F)C=NO1
Product: CF.O=C1C=NO1
Barrier: 74 ± 1 kcal/mol
Reaction energy: 5 ± 1 kcal/mol

Reactant: C/C(O)=N\C=O.C=CCC1CS1
Product: CC(=O)N(C=O)CCCC1CS1
Barrier: 30 ± 1 kcal/mol
Reaction energy: -36 ± 1 kcal/mol

Reactant: C/C(O)=N\C=O.C=CCC1CS1
Product: C[C@@H](C[C@H]1CS1)[C@@](C)(O)N=C=O
Barrier: 39 ± 1 kcal/mol
Reaction energy: -30 ± 1 kcal/mol

Reactant: C/C(O)=N\C=O.C=CCC1CS1
Product: C=C(C[C@@H]1CS1)[C@](C)(O)/N=C\O
Barrier: 43 ± 1 kcal/mol
Reaction energy: -7 ± 1 kcal/mol

Reactant: C/C(O)=N\C=O.C=CCC1CS1
Product: C[C@@H](O)/N=C\O/C=C\C[C@@H]1CS1
Barrier: 64 ± 1 kcal/mol
Reaction energy: 9 ± 1 kcal/mol

Reactant: C=NSC(C(=C)O)=C1CC1
Product: C#N.C=C(O)C(=S)C1CC1
Barrier: 29 ± 1 kcal/mol
Reaction energy: -15 ± 1 kcal/mol

Reactant: C=NSC(C(=C)O)=C1CC1
Product: C=NSC1=C(O)CC12CC2
Barrier: 40 ± 1 kcal/mol
Reaction energy: -3 ± 1 kcal/mol

Reactant: C=NSC(C(=C)O)=C1CC1
Product: C=NSC1=C(O)CCC1=C
Barrier: 43 ± 1 kcal/mol
Reaction energy: -42 ± 1 kcal/mol

Reactant: C=NSC(C(=C)O)=C1CC1
Product: C=NC1(C(=S)C(=C)O)CC1
Barrier: 53 ± 1 kcal/mol
Reaction energy: -21 ± 1 kcal/mol

Reactant: C=NSC(C(=C)O)=C1CC1
Product: CC1(O)C=NSC1=C1CC1
Barrier: 60 ± 2 kcal/mol
Reaction energy: -22 ± 1 kcal/mol

Reactant: C=NSC(C(=C)O)=C1CC1
Product: C=NS/C(C1=CC1)=C(\C)O
Barrier: 70 ± 1 kcal/mol
Reaction energy: 8 ± 1 kcal/mol

Reactant: CBC(C)=N
Product: BC.CC#N
Barrier: 35 ± 1 kcal/mol
Reaction energy: 11 ± 1 kcal/mol

Reactant: CBC(C)=N
Product: C[BH2-]CC#[NH+]
Barrier: 45 ± 1 kcal/mol
Reaction energy: 31 ± 1 kcal/mol

Reactant: CBC(C)=N
Product: C.CC1=NB1
Barrier: 54 ± 1 kcal/mol
Reaction energy: 13 ± 1 kcal/mol

Reactant: CBC(C)=N
Product: C=C(N)BC
Barrier: 61 ± 1 kcal/mol
Reaction energy: -2 ± 1 kcal/mol

Reactant: CBC(C)=N
Product: C=[BH-]C(C)=[NH2+]
Barrier: 65 ± 1 kcal/mol
Reaction energy: 11 ± 1 kcal/mol

Reactant: F[C@@]1(SP)C[C@@H]2CCOC1=N2
Product: C=C.O=C1N=CCC1(F)SP
Barrier: 18 ± 1 kcal/mol
Reaction energy: -33 ± 1 kcal/mol

Reactant: F[C@@]1(SP)C[C@@H]2CCOC1=N2
Product: O=C1N2CC[C@H]2C[C@@]1(F)SP
Barrier: 32 ± 1 kcal/mol
Reaction energy: -53 ± 1 kcal/mol

Reactant: F[C@@]1(SP)C[C@@H]2CCOC1=N2
Product: C=C[C@H]1C[C@@](F)(SP)C(=O)N1
Barrier: 41 ± 1 kcal/mol
Reaction energy: -66 ± 1 kcal/mol

Reactant: F[C@@]1(SP)C[C@@H]2CCOC1=N2
Product: F[C@@]1(SP)[C@H]2[C@@H]3CCO[C@@]21N3
Barrier: 62 ± 1 kcal/mol
Reaction energy: 13 ± 1 kcal/mol

Reactant: C=C1CCC1(C=O)CN
Product: C=C1CC[C@@]12CN[C@H]2O
Barrier: 53 ± 1 kcal/mol
Reaction energy: 12 ± 1 kcal/mol

Reactant: C=C1CCC1(C=O)CN
Product: C#CCC/C(=C/O)CN
Barrier: 62 ± 1 kcal/mol
Reaction energy: 14 ± 1 kcal/mol

Reactant: C=C1CCC1(C=O)CN
Product: NC[C@@]1(C=O)C[C@H]2C[C@H]21
Barrier: 77 ± 2 kcal/mol
Reaction energy: 8 ± 1 kcal/mol

Reactant: C=C1CCC1(C=O)CN
Product: NCC12CC=C1COC2
Barrier: 78 ± 2 kcal/mol
Reaction energy: 19 ± 1 kcal/mol

Reactant: C=C1CCC1(C=O)CN
Product: O=C[C@@]12CC[C@H]1CNC2
Barrier: 85 ± 1 kcal/mol
Reaction energy: 14 ± 1 kcal/mol

Reactant: C=C1CCC1(C=O)CN
Product: C=C1CCC1C=O.C=N
Barrier: 98 ± 1 kcal/mol
Reaction energy: 26 ± 1 kcal/mol

Reactant: CC(=N)[C@@H]1P[C@@]12CO2
Product: CC(=N)C1PCC1=O
Barrier: 41 ± 2 kcal/mol
Reaction energy: -41 ± 1 kcal/mol

Reactant: CC(=N)[C@@H]1P[C@@]12CO2
Product: CC1=CPC2(CO2)N1
Barrier: 44 ± 1 kcal/mol
Reaction energy: -23 ± 1 kcal/mol

Reactant: CC(=N)[C@@H]1P[C@@]12CO2
Product: CC(=N)C1P=C1CO
Barrier: 54 ± 1 kcal/mol
Reaction energy: -13 ± 1 kcal/mol

Reactant: CC(=N)[C@@H]1P[C@@]12CO2
Product: C/C(N)=C1/PC12CO2
Barrier: 60 ± 1 kcal/mol
Reaction energy: 8 ± 1 kcal/mol